Loss of ethylene: 12 computed examples (electronic energies, gas phase; products apart, ions in contact; closed-shell steps only; machine-learned potential)

barrier, reaction energy in eV
C=C=C=C(F)N(C)CC>>C=C.C=C=C/C(F)=N/C  2.17 ± 0.03  +0.14 ± 0.03
CCOC(=O)C=S>>C=C.O=C(O)C=S  2.27 ± 0.02  +0.76 ± 0.02
OC(=[OH+])CCF>>C=C.OC(=[OH+])F  2.40 ± 0.02  +1.60 ± 0.02
C=CC(C#CC)(CC)N=C=O>>C=C.CC#C/C(=C\C)N=C=O  2.43 ± 0.03  +0.82 ± 0.03
C=CCC(=C)C(C)(C)CC>>C=C.C=CCC(C)=C(C)C  2.49 ± 0.02  +1.03 ± 0.02
CCN(C)/C(C)=C(/F)Cl>>C/N=C(/C)C(F)Cl.C=C  2.56 ± 0.03  +0.60 ± 0.03
C/C=C1/CCC(=O)CCO1>>C=C.CC1C(=O)CCC1=O  2.75 ± 0.02  +0.27 ± 0.02
CCOCC=C=C(C)C>>C=C.CC(C)=C=CCO  3.07 ± 0.02  +0.81 ± 0.02
CCN(C)C(=O)SC>>C/N=C(\O)SC.C=C  3.08 ± 0.02  +1.76 ± 0.02
CCN(CN)C(C)CO>>C=C.CC(CO)NCN  3.30 ± 0.03  +0.97 ± 0.03
CCC(=C\Cl)/N=C/N>>C=C.NCN=C=CCl  3.39 ± 0.02  +2.28 ± 0.02
CCC(=C=O)C(C)(C)F>>C=C.CC(C)(F)C=C=O  3.98 ± 0.03  +1.14 ± 0.03